Computed barriers and reaction energies (gas phase, no zero-point energy; reactants and products apart; closed-shell steps only; ±0.6 kcal/mol)

C[C@@H](N)[C@@H](O)[C:2](C[OH:3])=[CH2:1] → C[C@@H](N)[C@@H](O)[C@@:2]1([CH3:1])C[O:3]1 (rearrangement): broken O3–H4; formed C1–H4, C2–O3; energy change 7 kcal/mol   barrier 67 kcal/mol

C=C(CO)[C@@H:1]([OH:2])[C@H:3](C)N → C=C(CO)[CH:1]=[O:2].C[CH2:3]N (fragmentation): broken C1–C3, O2–H4; formed C3–H4; energy change 15 kcal/mol   barrier 98 kcal/mol

---

O=S(=O)(Cl)C[C:1]#[CH:2].[O+](=[O:3])[O-:4] → O=S(=O)(Cl)C[C:1]1=[CH:2][O:3]O[O:4]1 ([3+2] cycloaddition): formed C1–O4, C2–O3; energy change -62 kcal/mol   barrier 9 kcal/mol